Computed activation energies (gas phase, electronic energies; closed-shell steps only)

From N=C1CCCP1CCl
  NC1=CCCP1CCl   barrier 70.3 ± 0.6 kcal/mol
  N=CCCC/P=C\Cl   barrier 75.2 ± 2.1 kcal/mol
  N#CCCCPCCl   barrier 81.7 ± 0.6 kcal/mol
  C=CC/C(N)=P\CCl   barrier 85.0 ± 2.1 kcal/mol
  CCCP(C#N)CCl   barrier 95.2 ± 0.6 kcal/mol

* * *

From C[C@H]1CCO[C@]1(C)C(=O)O
  C[C@@H](CC=O)[C@@]1(C)O[C@@H]1O   barrier 77.1 ± 0.4 kcal/mol
  C[C@H]1CCO[C@H]1C.O=C=O   barrier 78.7 ± 0.4 kcal/mol
  C[C@@H](CC=O)[C@@H](C)C(=O)O   barrier 78.8 ± 2.0 kcal/mol

* * *

From C[BH-](C)/[NH+]=C/C#N
  CB(C)NCC#N   barrier 24.0 ± 0.5 kcal/mol
  C#N.CBC.[C-]#[NH+]   barrier 93.9 ± 0.5 kcal/mol